Lowest calculated barriers found (gas phase, electronic energies; relative to separate molecules; from a machine-learned potential, ±0.02 eV)

From CPC=C=O.N=C=C=CC=O

| product | barrier (eV) | reaction energy (eV) |
|---|---|---|
| CPCC(=O)/C(C#N)=C/C=O | 0.77 | -2.63 |

* * *

From CPc1cnc(O)[nH]1

| product | barrier (eV) | reaction energy (eV) |
|---|---|---|
| CPc1c[nH]c(=O)[nH]1 | 1.96 | -0.39 |
| CPC1C=NC(O)=N1 | 2.31 | +0.54 |
| CPC1=NC(O)N=C1 | 2.55 | +1.07 |
| C/P=C1/CN=C(O)N1 | 2.98 | +0.49 |
| CPc1cnc([OH2+])[n-]1 | 3.26 | +2.75 |
| CP/C(N)=C/N=C=O | 3.65 | +0.51 |

* * *

From C=CC=C=C=N.N=C=C1NC1=O

| product | barrier (eV) | reaction energy (eV) |
|---|---|---|
| C=C/C=C(/C#N)C(=O)NC#CN | 0.66 | -3.64 |
| C[C@H](C=C=C=N)[C@]1(C#N)NC1=O | 0.73 | -2.49 |
| CC(C=C=C=N)C(=N)C1=NC1=O | 0.88 | -1.90 |